Loss of ketene, calculated (electronic energies, gas phase; products apart; closed-shell steps only)

reaction energy in kJ/mol
- C#COC(C)(C)CC → C=C(C)CC.C=C=O: -52 ± 2
- C#COC(C)(C)CC → C=C=O.CC=C(C)C: -56 ± 2
- C=C(O)O[C@@](O)(F)[C@H](C)Cl → C=C=O.CC(Cl)C(O)(O)F: 26 ± 3
- C#CONC(C)=O → C=C=O.CN=C=O: -259 ± 2
- C=C(O)N1CCC1=O → C=C=O.O=C1CCN1: 86 ± 2
- C#CC(F)(CC=O)C(=O)OC → C=C=C(F)C(=O)OC.C=C=O: 86 ± 3
- C=C(O)c1cc(CBr)on1 → C=C=O.N#CCC(=O)CBr: -7 ± 3